Loss of sulfur dioxide, calculated (electronic energies, gas phase; products apart; closed-shell steps only; from a machine-learned potential, ±0.5 kcal/mol)

barrier, reaction energy in kcal/mol
- NS(=O)(=O)COc1ccccc1 → NCOc1ccccc1.O=S=O: 62.3, -0.6
- NS(=O)(=O)CCF → NCCF.O=S=O: 78.2, 8.2
- NS(=O)(=O)CC1CC1 → NCC1CC1.O=S=O: 72.1, 10.6
- CCS(N)(=O)=O → CCN.O=S=O: 77.4, 11.2